Isomers by computed energy, kcal/mol (gas phase, electronic energies; best shapes found; ±0.6 kcal/mol)

isomer,energy
CC1=C(C)[BH-](O)[NH2+]C1,0.0
C[C@H]1CNB[C@]1(C)O,9.9
CCCNBC(C)=O,12.6
C=NBC(C)(O)CC,33.9

isomer,energy
O=C(Br)SN([SiH3])C(=O)F,0.0
O=C(Br)SO/C(F)=N/[SiH3],26.4
O=C(Br)SO/C(F)=N\[SiH3],29.3
FC1(OC(=S)Br)ON1[SiH3],83.3

isomer,energy
CC1(C)OC=CC[SiH2]1,0.0
C=C(C)[SiH2]CCC=O,2.1
CC(C)[SiH2]/C=C\C=O,2.3
CC1(C)OC[C@H]2C[Si@H]21,17.1
CC(C)O/C=C\C=[SiH2],35.6
CC1(C)[OH+]C=CC[SiH-]1,74.7

isomer,energy
NCNC(=O)CNP,0.0
NCNPNCC=O,9.9
NC/N=C(\O)CNP,12.3
OC1(CNP)NCN1,31.6
[NH3+]C/N=C(\[O-])CNP,43.0

isomer,energy
N#C[C@H](Cl)CCC(=O)[C@H](N)F,0.0
N[C@H](F)C1=C(N=O)[C@H](Cl)CC1,46.6
N[C@H](F)[C@H]1CCC(Cl)=C1N=O,48.4
N[C@H](F)[C@]12CC[C@@H](Cl)C1=NO2,59.2

isomer,energy
O=C(SC#CCF)C(S)=C=S,0.0
OC1=C(SC(=C=S)CF)C1=S,11.8
O/C(=[S+]\C#CCF)C([S-])=C=S,19.1
OC1(SC#CCF)C(=S)C1=S,44.0

isomer,energy
C=[N+](C(O)=S)C(C)(C)C,0.0
CC(C)(C)N(C#[S+])CO,4.0
CC(C)(C)[NH+]1COC1=S,12.6
CSC1=[N+](CO)C1(C)C,21.3

isomer,energy
CC(C)CCC(=O)Cl,0.0
CC1(C)CCC(Cl)O1,2.8
CC(C)(Cl)CCC=O,7.5
CC(C)=CCC(O)Cl,15.1
C=C(C)CCC(O)Cl,16.4
CC(C)(O)C/C=C/Cl,18.2

isomer,energy
CCN=C=CC=O,0.0
CC1N/C1=C/C=O,13.7
CC1N/C1=C\C=O,14.4
C[C@H]1N[C@]12C=CO2,34.4

isomer,energy
CNC1=NCCC1C,0.0
C=C(C)/C(=N\C)NC,21.3
C=NC(NC)=C(C)C,31.1